Addition, calculated reaction energy and barrier (gas phase, no zero-point energy; relative to separate molecules; closed-shell steps only; from a machine-learned potential, ±3 kJ/mol)

(reaction energy, barrier; kJ/mol)
- CNSS.NC1CBS1 → C[NH2+]S(=S)[BH-]1CC(N)S1: 12, 124
- CP1(=O)NC=CO1.O=C1NN=C1F → CP1(=O)N=CC(C2(O)NN=C2F)O1: -73, 131
- C/C=C(\Cl)Br.CB/C=C(\C)O → CB[C@@H](C(C)=O)[C@](Cl)(Br)CC: -109, 142
- CC#CCC.NCCC(=O)Cl → C=C=C(CC)C(O)(Cl)CCN: -24, 142
- CC#CCC.NCCC(=O)Cl → CC=C=C(C)C(O)(Cl)CCN: -28, 146
- NC1=CNC1O.O=c1cncno1 → NC1=CN[C@@H]1O[C@]1(O)C=NC=NO1: -11, 164
- Brc1ccco1.N/N=C(\O)CCl → N=N[C@@](O)(CCl)[C@H]1C=CO[C@@H]1Br: -9, 167
- C=CNCO.CCC(C)C#N → C=CNCOC(=N)C(C)CC: -26, 224
- C=CC1NO1.CC(O)SCCl → C[C@H](O[C@H](C)SCCl)[C@H]1NO1: -73, 231
- C=N[C@@H]1C[C@H]1Cl.SC1C=CCC1 → CN(S[C@@H]1C=CCC1)[C@@H]1C[C@H]1Cl: -39, 325